Calculated reactions, lowest barriers found (gas phase, no zero-point energy; reactants and products apart; machine-learned potential)

Reactant: CNSCS.NC(=O)ONO
Product: CNSCSC(N)(O)ONO
Barrier: 34 ± 1 kcal/mol
Reaction energy: 10 ± 1 kcal/mol

Reactant: CNSCS.NC(=O)ONO
Product: CNSCSC([NH3+])([O-])ONO
Barrier: 40 ± 1 kcal/mol
Reaction energy: 18 ± 1 kcal/mol

Reactant: OCN1SNCCC1P
Product: C=O.PC1CCNSN1
Barrier: 44 ± 1 kcal/mol
Reaction energy: 20 ± 1 kcal/mol

Reactant: OCN1SNCCC1P
Product: OCN1C(P)CC[NH+]1[S-]
Barrier: 52 ± 2 kcal/mol
Reaction energy: 22 ± 1 kcal/mol

Reactant: OCN1SNCCC1P
Product: OCNSNCCC=P
Barrier: 52 ± 1 kcal/mol
Reaction energy: 6 ± 1 kcal/mol

Reactant: C=CC(C=O)(/C=N\N)OCO
Product: C=C[C@]1(OCO)C=NN[C@@H]1O
Barrier: 33 ± 1 kcal/mol
Reaction energy: -11 ± 1 kcal/mol

Reactant: C=CC(C=O)(/C=N\N)OCO
Product: C=C[C@]1(/C=N\N)OCO[C@@H]1O
Barrier: 43 ± 1 kcal/mol
Reaction energy: -8 ± 1 kcal/mol

Reactant: C=CC(C=O)(/C=N\N)OCO
Product: C=C/C(C=O)=C\N=N.OCO
Barrier: 44 ± 1 kcal/mol
Reaction energy: 9 ± 1 kcal/mol

Reactant: C=CC(C=O)(/C=N\N)OCO
Product: C=C/C(C=O)=C\NN.O=CO
Barrier: 50 ± 1 kcal/mol
Reaction energy: -15 ± 1 kcal/mol

Reactant: C=CC(C=O)(/C=N\N)OCO
Product: C=CC(O)(C=O)/C=N\N.C=O
Barrier: 52 ± 1 kcal/mol
Reaction energy: 13 ± 1 kcal/mol

Reactant: C/C(O)=C(C=N)\C=N\O
Product: CC(=O)C(=C\N)/C=N/O
Barrier: 2 ± 1 kcal/mol
Reaction energy: -6 ± 1 kcal/mol

Reactant: C/C(O)=C(C=N)\C=N\O
Product: C/C(O)=C(\C#N)C=N.O
Barrier: 71 ± 1 kcal/mol
Reaction energy: -18 ± 1 kcal/mol

Reactant: C/C(O)=C(C=N)\C=N\O
Product: C/C(O)=C(/C=N)CN=O
Barrier: 77 ± 1 kcal/mol
Reaction energy: 19 ± 1 kcal/mol

Reactant: C/C(O)=C(C=N)\C=N\O
Product: N=C[C@]1(/C=N/O)C[C@@H]1O
Barrier: 82 ± 2 kcal/mol
Reaction energy: 25 ± 1 kcal/mol

Reactant: C/C(O)=C(C=N)\C=N\O
Product: C.N=CC(=C=O)/C=N/O
Barrier: 98 ± 1 kcal/mol
Reaction energy: 27 ± 1 kcal/mol